Easiest reactions found, calculated (electronic energies, gas phase; products apart, ions in contact; closed-shell steps only)

Reactions of C[C@@]1(N)CCN[C@@H]1O
* CC(N)(C=O)CCN, barrier 36 ± 1 kcal/mol; ΔE = 8 ± 1 kcal/mol
* CC1(N)C=NCC1.O, barrier 49 ± 1 kcal/mol; ΔE = 11 ± 1 kcal/mol  (loss of water)
* C=C1CCNC1O.N, barrier 76 ± 1 kcal/mol; ΔE = 20 ± 1 kcal/mol  (loss of ammonia)
* CCNC(O)C(C)=N, barrier 92 ± 1 kcal/mol; ΔE = 9 ± 1 kcal/mol

Reactions of C=CC(C)OC(C)(C)S
* C=CC(C)O.CC(C)=S, barrier 39 ± 1 kcal/mol; ΔE = 13 ± 1 kcal/mol
* C[C@@H]1OC(C)(C)S[C@@H]1C, barrier 48 ± 1 kcal/mol; ΔE = -23 ± 1 kcal/mol
* C=CC(C)OC(=C)C.S, barrier 51 ± 1 kcal/mol; ΔE = 19 ± 1 kcal/mol  (loss of hydrogen sulfide)
* C[C@@H]1OC(C)(C)S[C@H]1C, barrier 55 ± 1 kcal/mol; ΔE = -24 ± 1 kcal/mol
* CC1CCSC(C)(C)O1, barrier 56 ± 2 kcal/mol; ΔE = -22 ± 1 kcal/mol
* C=CC=C.CC(C)(O)S, barrier 63 ± 1 kcal/mol; ΔE = 13 ± 1 kcal/mol  (loss of butadiene)
* C=C(C)S.C=CC(C)O, barrier 65 ± 1 kcal/mol; ΔE = 17 ± 1 kcal/mol
* C.C=CC(C)OC(C)=S, barrier 77 ± 1 kcal/mol; ΔE = 5 ± 1 kcal/mol  (loss of methane)

Reactions of CC1=C(O)SC1(C)O
* C/C(O)=C(/C)C(O)=S, barrier 13 ± 1 kcal/mol; ΔE = -16 ± 1 kcal/mol  (ring opening)
* C/C(O)=C(\C)C(O)=S, barrier 23 ± 1 kcal/mol; ΔE = -18 ± 1 kcal/mol  (ring opening)
* CC(=O)C(C)C(O)=S, barrier 36 ± 1 kcal/mol; ΔE = -21 ± 1 kcal/mol
* CC(=C=O)C(C)(O)S, barrier 62 ± 1 kcal/mol; ΔE = 0 ± 1 kcal/mol

Reactions of CN[C@@H](N)[C@@H](Cl)CCO
* C=CC(N)[NH2+]C.C=O.[Cl-], barrier 54 ± 1 kcal/mol; ΔE = 21 ± 1 kcal/mol
* CN/C(N)=C/CCO.Cl, barrier 60 ± 1 kcal/mol; ΔE = 14 ± 1 kcal/mol  (loss of hydrogen chloride)
* CN.N=CC(Cl)CCO, barrier 60 ± 1 kcal/mol; ΔE = 22 ± 1 kcal/mol  (loss of methylamine)
* C/N=C/C(Cl)CCO.N, barrier 62 ± 1 kcal/mol; ΔE = 14 ± 1 kcal/mol  (loss of ammonia)
* C[NH2+]C(N)[C-](Cl)CCO, barrier 66 ± 1 kcal/mol; ΔE = 57 ± 1 kcal/mol  ([1,3] hydrogen shift)
* CNC([NH3+])[C-](Cl)CCO, barrier 70 ± 1 kcal/mol; ΔE = 64 ± 1 kcal/mol  ([1,3] hydrogen shift)
* C=C[C@H](Cl)[C@H](N)NC.O, barrier 73 ± 1 kcal/mol; ΔE = 17 ± 1 kcal/mol  (loss of water)
* C=O.CN[C@@H](N)[C@H](C)Cl, barrier 99 ± 1 kcal/mol; ΔE = 22 ± 1 kcal/mol  (loss of formaldehyde)

Reactions of CCC(=C=CBr)[SiH2]C
* C=C.C[SiH2]C#CCBr, barrier 55 ± 1 kcal/mol; ΔE = 21 ± 1 kcal/mol  (loss of ethylene)
* Br.C#C/C(CC)=[SiH]/C, barrier 55 ± 2 kcal/mol; ΔE = 36 ± 1 kcal/mol  (loss of hydrogen bromide)
* C=[SiH2].CCC#CCBr, barrier 58 ± 1 kcal/mol; ΔE = 54 ± 1 kcal/mol
* CC[C@@H]1/C(=C\Br)[Si@H]1C, barrier 61 ± 1 kcal/mol; ΔE = 4 ± 1 kcal/mol
* CC[C@@]12[SiH2]C[C@@H]1[C@H]2Br, barrier 86 ± 1 kcal/mol; ΔE = 1 ± 1 kcal/mol

Reactions of C=CC(C=C)=C(C)O
* C=C/C(=C/C)C(C)=O, barrier 25 ± 1 kcal/mol; ΔE = -7 ± 1 kcal/mol  ([1,5] hydrogen shift)
* C=C/C(=C\C)C(C)=O, barrier 55 ± 1 kcal/mol; ΔE = -8 ± 1 kcal/mol  ([1,5] hydrogen shift)
* C=CC1=CCC1(C)O, barrier 56 ± 1 kcal/mol; ΔE = 9 ± 1 kcal/mol  (ring closure (ring of 4))
* C=CC1(C(C)=O)CC1, barrier 62 ± 2 kcal/mol; ΔE = -1 ± 1 kcal/mol
* C=C=C(C=C)C=C.O, barrier 83 ± 1 kcal/mol; ΔE = 34 ± 1 kcal/mol  (loss of water)

Reactions of CC1=NO[C@@H](C)[C@H]1Br
* C=CC(Br)/C(C)=N\O, barrier 71 ± 1 kcal/mol; ΔE = 16 ± 1 kcal/mol
* CC1=NC1Br.CC=O, barrier 72 ± 2 kcal/mol; ΔE = 23 ± 1 kcal/mol  (loss of acetaldehyde)
* C=C1NO[C@@H](C)[C@H]1Br, barrier 79 ± 1 kcal/mol; ΔE = 19 ± 1 kcal/mol  ([1,3] hydrogen shift)
* CC/C(Br)=C(/C)N=O, barrier 83 ± 1 kcal/mol; ΔE = 26 ± 1 kcal/mol
* C/C=C(\Br)C(C)N=O, barrier 90 ± 1 kcal/mol; ΔE = 31 ± 1 kcal/mol

Reactions of C/C(S)=N/O/C=C(\C)O
* C=C(S)NO/C=C(\C)O, barrier 69 ± 1 kcal/mol; ΔE = 18 ± 1 kcal/mol  ([1,3] hydrogen shift)